Calculated reaction energies (electronic energies, gas phase; reactants and products apart; ±0.7 kcal/mol)

reaction, reaction energy (kcal/mol)
CS/C=C(\N)O.SCSCBr>>CS[C@@H](SCSCBr)[C@@H](N)O,-14.9
O=C(O)CC(Br)CB(O)O>>Br.O=C(O)/C=C/CB(O)O,+21.2
O=C(O)CC(Br)CB(O)O>>Br.O=C(O)C/C=C\B(O)O,+18.4
O=C(O)CC(Br)CB(O)O>>C=C(O)O.OB(O)/C=C\Br,+49.8
O=C(O)CC(Br)CB(O)O>>CC(Br)CB(O)O.O=C=O,-6.4
O=C(O)CC(Br)CB(O)O>>O.O=C=CC(Br)CB(O)O,+38.3
C=C/C=C/OC.O=CCCBr>>CO[C@@H]1C=CC[C@H](CCBr)O1,-29.0
C=C/C=C/OC.O=CCCBr>>COC/C=C\CC(C=O)CBr,-13.6